Computed reactions, easiest found (electronic energies, gas phase; products apart; closed-shell steps only; machine-learned potential)

**CONC1(F)CNC(C)=CS1**
→ CO/N=C1\CNC(C)=CS1.F: reaction energy 3.3 ± 0.8 kcal/mol, activation energy 47.1 ± 0.8 kcal/mol
→ CONC1=CNC(C)=CS1.F: reaction energy 14.5 ± 0.8 kcal/mol, activation energy 53.0 ± 0.8 kcal/mol
→ CO/N=C(\F)CN/C(C)=C\S: reaction energy 8.6 ± 0.8 kcal/mol, activation energy 59.0 ± 0.8 kcal/mol


**CSNC(=C=N)CN**
→ C=S.N=CC(=N)CN: reaction energy 2.3 ± 0.6 kcal/mol, activation energy 36.8 ± 0.6 kcal/mol
→ CS/N=C(/[C]N)CN: reaction energy 13.7 ± 0.6 kcal/mol, activation energy 43.3 ± 0.6 kcal/mol
→ CSC(=N)C(=N)CN: reaction energy -29.6 ± 0.6 kcal/mol, activation energy 49.9 ± 2.1 kcal/mol
→ CSNC1(C=N)CN1: reaction energy -1.8 ± 0.6 kcal/mol, activation energy 52.0 ± 0.6 kcal/mol
→ C=S.N=C=C(N)CN: reaction energy 17.6 ± 0.6 kcal/mol, activation energy 59.2 ± 0.6 kcal/mol
→ CSNC1CNC1=N: reaction energy -12.8 ± 0.6 kcal/mol, activation energy 71.4 ± 0.6 kcal/mol
→ C=N.CSNC=C=N: reaction energy 26.7 ± 0.6 kcal/mol, activation energy 76.7 ± 0.6 kcal/mol